Easiest reactions found, calculated (electronic energies, gas phase; reactants and products apart)

# C[C+]1CC[C@H]([C@@H]2CO2)C1

| product | barrier (kcal/mol) | reaction energy (kcal/mol) | kind |
|---|---|---|---|
| C[C@]12CC[C@H](C=[O+]C1)C2 | 20.1 ± 0.4 | -41.1 ± 0.4 | [1,4] shift of a group |

* * *

# C=NCCO

| product | barrier (kcal/mol) | reaction energy (kcal/mol) | kind |
|---|---|---|---|
| C=NC.C=O | 51.0 ± 0.4 | 21.1 ± 0.3 | loss of formaldehyde |
| C1COCN1 | 60.7 ± 0.4 | -6.1 ± 0.3 |  |
| C=CN=C.O | 68.8 ± 0.4 | 10.4 ± 0.3 | loss of water |
| OCN1CC1 | 75.6 ± 0.3 | 12.6 ± 0.3 |  |
| C=NCC=O.[H][H] | 93.4 ± 0.4 | 27.6 ± 0.3 | loss of hydrogen |

* * *

# C=COC.C=NCOC(C)=O

| product | barrier (kcal/mol) | reaction energy (kcal/mol) | kind |
|---|---|---|---|
| COC(C)C/N=C\OC(C)=O | 35.2 ± 0.8 | -26.4 ± 0.8 | addition |
| COCCC/N=C/OC(C)=O | 35.4 ± 0.8 | -24.2 ± 0.8 | addition |
| C=NCOCC(OC)C(C)=O | 67.6 ± 0.8 | 2.0 ± 0.8 |  |